Computed reactions, easiest found (electronic energies, gas phase; relative to separate molecules; products apart, ions in contact; closed-shell steps only)

Reactions of C=N[C@@H](Br)[C@@](C)(C=N)CC
  CC/C(C)=C/NC/N=C/Br   energy change 5 ± 1 kcal/mol, Ea = 37 ± 1 kcal/mol  ([3,3] sigmatropic shift)
  CC/C(C)=C\NC/N=C/Br   energy change 5 ± 1 kcal/mol, Ea = 49 ± 1 kcal/mol  ([3,3] sigmatropic shift)
  C=C.C=NC(Br)/C(C)=C/N   energy change 27 ± 1 kcal/mol, Ea = 64 ± 1 kcal/mol  (loss of ethylene)
  CCC1(C)CNCN=C1Br   energy change -16 ± 1 kcal/mol, Ea = 82 ± 2 kcal/mol


Reactions of BrCC1NCS1.C=C(F)NO
  BrCC1NCS1.C/C(F)=[NH+]\[O-]   energy change 0 ± 1 kcal/mol, Ea = 19 ± 1 kcal/mol
  ON[C@@H](F)CN1CS[C@H]1CBr   energy change -24 ± 1 kcal/mol, Ea = 91 ± 1 kcal/mol  (addition)


Reactions of O=C=C=C1[C@H]2C[C@@H]1C2
  C=CCC=C=C=C=O   energy change -17 ± 1 kcal/mol, Ea = 34 ± 1 kcal/mol


Reactions of NC[C+]1CCCC1
  [NH3+]CC1=CCCC1   energy change -26 ± 1 kcal/mol, Ea = 12 ± 1 kcal/mol  ([1,4] hydrogen shift)


Reactions of CC[C@@H](O)[C@@H](C)C[SiH3]
  C/C=C/C(C)C[SiH3].O   energy change 13 ± 1 kcal/mol, Ea = 71 ± 1 kcal/mol  (loss of water)
  CCC=O.CCC[SiH3]   energy change 14 ± 1 kcal/mol, Ea = 88 ± 1 kcal/mol
  CC.CC(C=O)C[SiH3]   energy change 13 ± 1 kcal/mol, Ea = 90 ± 1 kcal/mol  (loss of ethane)
  CC[C@H](C)[C@H](O)C[SiH3]   energy change 1 ± 1 kcal/mol, Ea = 102 ± 1 kcal/mol
  CC[C@@H](O)[C@@H](C)[SiH2]C   energy change -9 ± 1 kcal/mol, Ea = 120 ± 2 kcal/mol


Reactions of C=C/N=C\F.C=CCC(C)Cl
  C[C@H](C/C=C/[C@@H](C)Cl)/N=C\F   energy change -26 ± 1 kcal/mol, Ea = 35 ± 1 kcal/mol  (addition)
  C=C(C[C@@H](C)Cl)[C@@H](F)/N=C/C   energy change -24 ± 1 kcal/mol, Ea = 66 ± 1 kcal/mol  (addition)


Reactions of C=C[SiH]1NC(=C)C1=O
  C=C[SiH]1NC1=C.[C-]#[O+]   energy change 26 ± 1 kcal/mol, Ea = 48 ± 1 kcal/mol  (loss of carbon monoxide)
  C=C/[Si-]=[NH+]/C(=C)C=O   energy change 9 ± 1 kcal/mol, Ea = 52 ± 1 kcal/mol
  O=C=C1CCC=[SiH]N1   energy change 18 ± 1 kcal/mol, Ea = 56 ± 1 kcal/mol  ([3,3] sigmatropic shift)
  C=C[Si]1=C([O-])C(C)=[NH+]1   energy change 24 ± 1 kcal/mol, Ea = 60 ± 1 kcal/mol  ([1,4] hydrogen shift)
  C=CN[Si](=C=O)C=C   energy change 13 ± 1 kcal/mol, Ea = 75 ± 1 kcal/mol


Reactions of CC1=C[C@@H]1S[C@@](C)(O)F
  CC(=O)SC1C=C1C.F   energy change -1 ± 1 kcal/mol, Ea = 35 ± 1 kcal/mol  (loss of hydrogen fluoride)
  C=C(C)C=S.CC(=O)F   energy change -31 ± 1 kcal/mol, Ea = 37 ± 1 kcal/mol
  CC(=O)F.CC1=CC1S   energy change 3 ± 1 kcal/mol, Ea = 44 ± 1 kcal/mol
  CC(O)=S.CC1=CC1F   energy change 10 ± 1 kcal/mol, Ea = 45 ± 1 kcal/mol
  CC(O)=S.CC1(F)C=C1   energy change 12 ± 1 kcal/mol, Ea = 45 ± 1 kcal/mol
  C=C1C=C1.CC(O)(F)S   energy change 33 ± 1 kcal/mol, Ea = 48 ± 1 kcal/mol
  C[C@@]12C[C@@H]1S[C@](C)(F)O2   energy change -32 ± 1 kcal/mol, Ea = 52 ± 1 kcal/mol
  C[C@H]1[C@@H]2O[C@@](C)(F)S[C@H]12   energy change -29 ± 1 kcal/mol, Ea = 55 ± 1 kcal/mol
  C.CC1=CC1SC(=O)F   energy change 2 ± 1 kcal/mol, Ea = 88 ± 1 kcal/mol  (loss of methane)


Reactions of O=NC1=C(O)CC1O
  O=C1CC(O)/C1=N/O   energy change -16 ± 1 kcal/mol, Ea = 4 ± 1 kcal/mol  ([1,5] hydrogen shift)
  O=[NH+]C1=C([O-])CC1O   energy change -12 ± 1 kcal/mol, Ea = 26 ± 1 kcal/mol  ([1,4] hydrogen shift)
  C=C(O)/C(=C/O)N=O   energy change -9 ± 1 kcal/mol, Ea = 27 ± 1 kcal/mol  (ring opening)
  O=CCC(O)=C=NO   energy change -3 ± 1 kcal/mol, Ea = 45 ± 1 kcal/mol
  O/N=C1/C(O)=CC1O   energy change -10 ± 1 kcal/mol, Ea = 70 ± 1 kcal/mol  ([1,5] hydrogen shift)
  CC(O)C(=C=O)N=O   energy change -13 ± 1 kcal/mol, Ea = 76 ± 1 kcal/mol


Reactions of CN1C(ON)[O+]1[BH2-]C1CCC1
  CNC(ON)OBC1CCC1   energy change -94 ± 1 kcal/mol, Ea = 36 ± 2 kcal/mol


Reactions of C=C(F)SC(NC)SC
  C/N=C\SC.CC(F)=S   energy change 3 ± 1 kcal/mol, Ea = 21 ± 1 kcal/mol
  C=C(F)S/C=N/C.CS   energy change 16 ± 1 kcal/mol, Ea = 47 ± 1 kcal/mol  (loss of methanethiol)
  CS[C@@H]1S[C@@](C)(F)N1C   energy change -11 ± 1 kcal/mol, Ea = 63 ± 1 kcal/mol
  C/N=C/[SH+]C.C=C(F)[S-]   energy change 48 ± 1 kcal/mol, Ea = 68 ± 1 kcal/mol
  CCC(F)=S.CNC=S   energy change -10 ± 1 kcal/mol, Ea = 71 ± 2 kcal/mol


Reactions of BN/C=C/C(=O)ON/C=N/C
  BN/C=C/C(=O)O/N=C/NC   energy change -8 ± 1 kcal/mol, Ea = 46 ± 1 kcal/mol  ([1,3] hydrogen shift)
  BN/C=C/C(=O)O.CN=C=N   energy change -30 ± 1 kcal/mol, Ea = 60 ± 1 kcal/mol